Computed reactions and their energies (gas phase, no zero-point energy; products apart; ±3 kJ/mol)

reactant: C=N[C@:1]1([OH:2])C[C@H](O)NC[O:3]1
product: C=N[C:1](CC(O)NC[OH:3])=[O:2]
bonds: broken C1–O3, O2–H4; formed O3–H4
reaction energy: 13 kJ/mol

reactant: O[C@H]1C[C@@:2](O)(N=[CH2:1])[O:4][CH2:3]N1
product: OC(C/[C:2](O)=N/[CH3:1])N[CH:3]=[O:4]
bonds: broken C2–O4, C3–H5; formed C1–H5
reaction energy: -79 kJ/mol

reactant: C=N[C@]1(O)C[C@H:1]([OH:2])[NH:3]CO1
product: C=NC(O)(C[CH:1]=[O:2])OC[NH2:3]
bonds: broken C1–N3, O2–H4; formed N3–H4
reaction energy: 49 kJ/mol

reactant: C=N[C@@]1(O)C[C@@H](O)[NH:1][CH2:2][O:3]1
product: C=NC(O)(CC(O)[N:1]=[CH2:2])[OH:3]
bonds: broken N1–H4, C2–O3; formed O3–H4
reaction energy: 35 kJ/mol

reactant: O[C@@]1([N:2]=[CH2:1])C[C@H]([OH:3])NCO1
product: O[C@@]12C[C@@H](NCO1)[O:3][CH2:1][NH:2]2
bonds: broken O3–H4; formed C1–O3, N2–H4
reaction energy: -18 kJ/mol

reactant: C=N[C@]1(O)C[C@H:1]([OH:2])[NH:3]CO1
product: C=NC1(O)C[CH:1]=[N:3]CO1.[OH2:2]
bonds: broken C1–O2, N3–H4; formed O2–H4
reaction energy: 54 kJ/mol